Computed reactions and their energies (gas phase, no zero-point energy; products apart; from a machine-learned potential, ±0.7 kcal/mol)

reactant: C=C(C=O)C(C)(C)N(C)C
product: C=NC.CC(C)=C(C)C=O
reaction energy: +10.0 kcal/mol

reactant: C=C(C=O)C(C)(C)N(C)C
product: C=C(C)C(=C)C=O.CNC
reaction energy: +16.4 kcal/mol

reactant: C=C(C=O)C(C)(C)N(C)C
product: C=C(C)N(C)C.C=CC=O
reaction energy: +18.6 kcal/mol

reactant: C=C(C=O)C(C)(C)N(C)C
product: C=CC(C)(C)N(C)C.[C-]#[O+]
reaction energy: +3.2 kcal/mol

reactant: C=C(C=O)C(C)(C)N(C)C
product: C/C=C(/C=O)C(C)(C)NC
reaction energy: -7.0 kcal/mol